Easiest reactions found, calculated (gas phase, electronic energies; relative to the pair in contact; machine-learned potential)

Reactions of CC(C)C1=CC1.[Cl-]

| product | barrier (kcal/mol) | reaction energy (kcal/mol) |
|---|---|---|
| [CH2-]/C(=C/Cl)C(C)C | 35 ± 1 | 14 ± 1 |
| CC(C)/[C-]=C/CCl | 39 ± 1 | 23 ± 1 |
| [CH2-]/C=C(/Cl)C(C)C | 39 ± 1 | 12 ± 1 |
| [CH-]=C(CCl)C(C)C | 41 ± 2 | 27 ± 1 |